Lowest calculated barriers found (gas phase, no zero-point energy; products apart; closed-shell steps only; from a machine-learned potential)

# CC(=O)NC(=O)/C=C/C(O)S(C)(=O)=O
1. C=CC(O)S(C)(=O)=O.CC(=O)N=C=O; reaction energy 16 ± 1 kcal/mol, activation energy 81 ± 1 kcal/mol
2. C.CS(=O)(=O)C(O)/C=C/C(=O)N=C=O; reaction energy 13 ± 1 kcal/mol, activation energy 84 ± 1 kcal/mol  (loss of methane)

---

# O=C(Br)/C=C\C(O)CF
1. Br.O=C1C=CC(CF)O1; reaction energy -5 ± 1 kcal/mol, activation energy 21 ± 1 kcal/mol  (loss of hydrogen bromide)
2. O/C(Br)=C\[C@@H]1O[C@H]1CF; reaction energy 27 ± 1 kcal/mol, activation energy 42 ± 1 kcal/mol
3. O/C(Br)=C\C=C(\O)CF; reaction energy 14 ± 1 kcal/mol, activation energy 42 ± 1 kcal/mol  ([1,5] hydrogen shift)
4. Br.O=C=C/C=C(/O)CF; reaction energy 27 ± 1 kcal/mol, activation energy 43 ± 1 kcal/mol  (loss of hydrogen bromide)
5. O[C@@]1(Br)C=C[C@H](CF)O1; reaction energy 1 ± 1 kcal/mol, activation energy 46 ± 1 kcal/mol
6. Br.O=C=C=CC(O)CF; reaction energy 44 ± 1 kcal/mol, activation energy 49 ± 1 kcal/mol  (loss of hydrogen bromide)
7. O=C(Br)C[C@@H]1O[C@H]1CF; reaction energy 12 ± 1 kcal/mol, activation energy 66 ± 1 kcal/mol

---

# O=C/C=C/C(O)C(=O)O
1. O=C=O.O=CC/C=C\O; reaction energy -8 ± 1 kcal/mol, activation energy 47 ± 1 kcal/mol  (loss of carbon dioxide)
2. O.O=C/C=C/C=O.[C-]#[O+]; reaction energy 26 ± 1 kcal/mol, activation energy 58 ± 1 kcal/mol
3. O.O=C/C=C/C(=O)C=O; reaction energy 28 ± 1 kcal/mol, activation energy 63 ± 1 kcal/mol  (loss of water)
4. O.O=CC=C=CC(=O)O; reaction energy 22 ± 1 kcal/mol, activation energy 73 ± 1 kcal/mol  (loss of water)
5. O=C(O)C(O)C=C=CO; reaction energy 24 ± 1 kcal/mol, activation energy 75 ± 1 kcal/mol  ([1,3] hydrogen shift)

---

# CC(=O)C(O)/C=C/C(=O)[N+](=O)[O-]
1. CC(=O)C(O)/C=C/C(=O)ON=O; reaction energy -9 ± 1 kcal/mol, activation energy 33 ± 1 kcal/mol  ([1,2] shift of a group)
2. CC(=O)C(O)C=C=C=O.O=NO; reaction energy 33 ± 1 kcal/mol, activation energy 46 ± 1 kcal/mol

---

# N#CC(O)/C=C/C=O
1. N#C[C@@H]1O[C@@H]1/C=C\O; reaction energy 15 ± 1 kcal/mol, activation energy 51 ± 1 kcal/mol
2. C=CC=O.N#CC=O; reaction energy 20 ± 1 kcal/mol, activation energy 75 ± 2 kcal/mol
3. N#CC=C=CC=O.O; reaction energy 20 ± 1 kcal/mol, activation energy 82 ± 1 kcal/mol  (loss of water)
4. O=C/C=C/C=O.[C-]#[NH+]; reaction energy 28 ± 1 kcal/mol, activation energy 83 ± 1 kcal/mol
5. C#N.O=C=C/C=C\O; reaction energy 20 ± 1 kcal/mol, activation energy 89 ± 1 kcal/mol  (loss of hydrogen cyanide)

---

# CC(C)C(=O)/C=C/C(O)CCl
1. C=C(O)/C=C/C(=O)C(C)C.Cl; reaction energy 12 ± 1 kcal/mol, activation energy 64 ± 1 kcal/mol  (loss of hydrogen chloride)
2. CC(C)=C(O)/C=C/C(O)CCl; reaction energy 9 ± 1 kcal/mol, activation energy 71 ± 1 kcal/mol  ([1,3] hydrogen shift)
3. CC(C)C(=O)/C=C/C=O.CCl; reaction energy 15 ± 1 kcal/mol, activation energy 112 ± 1 kcal/mol  (loss of chloromethane)

---

# NCC(=O)/C=C/C(O)CCl
1. NCC(O)=C=CC(O)CCl; reaction energy 26 ± 1 kcal/mol, activation energy 70 ± 1 kcal/mol  ([1,3] hydrogen shift)
2. CCl.NCC(=O)/C=C/C=O; reaction energy 17 ± 1 kcal/mol, activation energy 95 ± 1 kcal/mol  (loss of chloromethane)
3. C=CC(=O)CN.O=CCCl; reaction energy 20 ± 1 kcal/mol, activation energy 97 ± 1 kcal/mol

---

# O=C/C=C/C(O)CO
1. C=O.O=CC/C=C/O; reaction energy 22 ± 1 kcal/mol, activation energy 49 ± 1 kcal/mol  (loss of formaldehyde)
2. OC[C@@H](O)[C@@H]1C=CO1; reaction energy 26 ± 1 kcal/mol, activation energy 55 ± 1 kcal/mol  (ring closure (ring of 4))
3. O/C=C\C1[C@@H](O)[C@@H]1O; reaction energy 19 ± 1 kcal/mol, activation energy 64 ± 1 kcal/mol
4. O=CC[C@@H]1OC[C@H]1O; reaction energy 9 ± 1 kcal/mol, activation energy 69 ± 1 kcal/mol
5. O.O=C/C=C/C=C\O; reaction energy 5 ± 1 kcal/mol, activation energy 77 ± 1 kcal/mol  (loss of water)
6. O=C[C@@H]1C[C@H](O)CO1; reaction energy -6 ± 1 kcal/mol, activation energy 82 ± 1 kcal/mol
7. C=CC=O.O=CCO; reaction energy 16 ± 1 kcal/mol, activation energy 90 ± 1 kcal/mol
8. O.O=C=C/C=C/CO; reaction energy 13 ± 1 kcal/mol, activation energy 98 ± 1 kcal/mol  (loss of water)

---

# CC(=O)NC(O)/C=C/C=O
1. CC(=N)O.O=C/C=C/C=O; reaction energy 25 ± 1 kcal/mol, activation energy 28 ± 1 kcal/mol
2. C/C(O)=N\C(O)/C=C/C=O; reaction energy 15 ± 1 kcal/mol, activation energy 50 ± 1 kcal/mol  ([1,3] hydrogen shift)
3. CC(N)=O.O=C/C=C/C=O; reaction energy 14 ± 1 kcal/mol, activation energy 60 ± 1 kcal/mol
4. CC(=O)/N=C/C=C/C=O.O; reaction energy 22 ± 1 kcal/mol, activation energy 60 ± 1 kcal/mol  (loss of water)
5. CC(=O)N1[C@H](/C=C\O)[C@@H]1O; reaction energy 29 ± 1 kcal/mol, activation energy 62 ± 1 kcal/mol
6. CC(=O)N[C@@H]1O[C@H]1CC=O; reaction energy 17 ± 1 kcal/mol, activation energy 73 ± 1 kcal/mol
7. CC(=O)N1[C@H](CC=O)[C@@H]1O; reaction energy 21 ± 1 kcal/mol, activation energy 76 ± 1 kcal/mol
8. CC(=N)O.O=CC=C=CO; reaction energy 48 ± 1 kcal/mol, activation energy 76 ± 1 kcal/mol

---

# O=C(S)/C=C/CO
1. OC/C=C/C(O)=S; reaction energy 1 ± 1 kcal/mol, activation energy 30 ± 1 kcal/mol  ([1,3] hydrogen shift)
2. OCC1C=C(S)O1; reaction energy 32 ± 1 kcal/mol, activation energy 55 ± 1 kcal/mol  (ring closure (ring of 4))
3. O/C(S)=C\C1CO1; reaction energy 26 ± 1 kcal/mol, activation energy 56 ± 1 kcal/mol
4. OCC=C=C(O)S; reaction energy 34 ± 1 kcal/mol, activation energy 70 ± 1 kcal/mol  ([1,3] hydrogen shift)
5. O=C=C/C=C/O.S; reaction energy 27 ± 1 kcal/mol, activation energy 73 ± 1 kcal/mol  (loss of hydrogen sulfide)

---

# CC(=O)/C=C/C(C)O
1. CC(=O)CCC(C)=O; reaction energy -16 ± 1 kcal/mol, activation energy 55 ± 1 kcal/mol
2. C=C(O)/C=C/C(C)O; reaction energy 10 ± 1 kcal/mol, activation energy 69 ± 1 kcal/mol  ([1,3] hydrogen shift)
3. CC(O)=C=CC(C)O; reaction energy 25 ± 1 kcal/mol, activation energy 71 ± 1 kcal/mol  ([1,3] hydrogen shift)
4. C=C/C=C/C(C)=O.O; reaction energy 10 ± 1 kcal/mol, activation energy 72 ± 1 kcal/mol  (loss of water)
5. CC=C=CC(C)=O.O; reaction energy 23 ± 1 kcal/mol, activation energy 77 ± 1 kcal/mol  (loss of water)

---

# CC(C)C(=O)/C=C/C(O)B(O)O
1. CC(C)C(=O)C[C@@H]1O[C@H]1B(O)O; reaction energy 11 ± 1 kcal/mol, activation energy 71 ± 1 kcal/mol
2. CC1(C)O/C1=C/CC(O)B(O)O; reaction energy 29 ± 1 kcal/mol, activation energy 72 ± 2 kcal/mol
3. CC(C)C(=O)C=C=CB(O)O.O; reaction energy 17 ± 1 kcal/mol, activation energy 78 ± 1 kcal/mol  (loss of water)
4. CC(C)C(=O)[C@@H]1C[C@H](O)B(O)O1; reaction energy 1 ± 1 kcal/mol, activation energy 85 ± 1 kcal/mol
5. C=CC.O=C/C=C/C(O)B(O)O; reaction energy 31 ± 1 kcal/mol, activation energy 93 ± 1 kcal/mol  (loss of propene)
6. C=CC(=O)C(C)C.O=CB(O)O; reaction energy 21 ± 1 kcal/mol, activation energy 94 ± 1 kcal/mol